Computed reactions and barriers (gas phase, electronic energies; products apart; closed-shell steps only; from a machine-learned potential)

C=[C:1]1C#C[C:2](=O)[CH2:3][S:4]1 → C=[C:1]=C=C=[C:2]=O.[CH2:3]=[S:4] (retro-[4+2] cycloaddition): broken C1-S4, C2-C3; Ea = 40.7 ± 0.6 kcal/mol; energy change 37.2 ± 0.6 kcal/mol

C/N=C(\N)C1=C[NH:1][CH:2]1/C=C/O → C/N=C(N)/C(C=[NH:1])=[CH:2]\C=C\O (ring opening): broken N1-C2; Ea = 20.4 ± 0.8 kcal/mol; energy change -24.9 ± 0.8 kcal/mol

C/N=C(\N)C1=C[NH:1][CH:2]1/C=C/O → C/N=C(N)/C(C=[NH:1])=[CH:2]/C=C/O (ring opening): broken N1-C2; Ea = 26.6 ± 0.8 kcal/mol; energy change -23.6 ± 0.8 kcal/mol

C1=C2OCC2=[CH:1][CH2:2]1 → C1=[CH:2][CH2:1]C2=C1OC2 ([1,5] hydrogen shift): broken C2-H3; formed C1-H3; Ea = 32.3 ± 0.3 kcal/mol; energy change 4.8 ± 0.3 kcal/mol

C1=C2COC2=[CH:1][CH2:2]1 → C1=[CH:2][CH2:1]C2=C1CO2 ([1,5] hydrogen shift): broken C2-H3; formed C1-H3; Ea = 34.8 ± 0.3 kcal/mol; energy change 5.2 ± 0.3 kcal/mol

C1=[C:1]2[CH2:2][O:3][C:4]2=CC1 → C(CC=[C:4]=[O:3])=[C:1]=[CH2:2] (rearrangement): broken C1-C4, C2-O3; Ea = 50.6 ± 0.3 kcal/mol; energy change -7.3 ± 0.3 kcal/mol

BC(C)(O)/C(=N/CC)[CH2:1][CH2:2][OH:3] → BC(C)(O)/C(=N/CC)[CH3:1].[CH2:2]=[O:3] (loss of formaldehyde): broken C1-C2, O3-H4; formed C1-H4; Ea = 89.7 ± 0.8 kcal/mol; energy change 18.2 ± 0.8 kcal/mol

CC/C(=N/[CH:2](N)[OH:3])[NH2:1] → CCC(/N=[CH:2]/N)=[NH:1].[OH2:3] (loss of water): broken N1-H4, C2-O3; formed O3-H4; Ea = 27.2 ± 0.6 kcal/mol; energy change 11.8 ± 0.6 kcal/mol

CC/C(=N/[CH:2](N)[OH:3])[NH2:1] → CCC(/N=[CH:2]\N)=[NH:1].[OH2:3] (loss of water): broken N1-H4, C2-O3; formed O3-H4; Ea = 32.2 ± 0.6 kcal/mol; energy change 9.0 ± 0.6 kcal/mol

CC/C(N)=N/[CH:1]([NH2:2])[OH:3] → CC/C(N)=N/[CH:1]=[O:3].[NH3:2] (loss of ammonia): broken C1-N2, O3-H4; formed N2-H4; Ea = 37.0 ± 0.6 kcal/mol; energy change 2.0 ± 0.6 kcal/mol

CC/C(N)=[N:1]/[CH:2](N)[OH:3] → CCC(N)=[NH:1].N[CH:2]=[O:3] (fragmentation): broken N1-C2, O3-H4; formed N1-H4; Ea = 45.3 ± 0.6 kcal/mol; energy change 3.1 ± 0.6 kcal/mol

C[CH2:1]/C(N)=[N:2]/C(N)O → C/[CH:1]=C(/N)[NH:2]C(N)O ([1,3] hydrogen shift): broken C1-H3; formed N2-H3; Ea = 70.0 ± 0.6 kcal/mol; energy change 12.3 ± 0.6 kcal/mol

CC[C:2](C)(C#[C:1]C)[SH:3] → CC[C:2](C)=C=[C:1](C)[SH:3] ([1,3] shift of a group): broken C2-S3; formed C1-S3; Ea = 50.8 ± 0.6 kcal/mol; energy change -2.0 ± 0.6 kcal/mol

CCC(C)([C:2]#[C:1]C)[SH:3] → CCC1(C)/[C:2](=[CH:1]\C)[S:3]1 (rearrangement): broken S3-H4; formed C1-H4, C2-S3; Ea = 59.9 ± 0.6 kcal/mol; energy change -10.3 ± 0.6 kcal/mol

C[C:1]#C[C:2](C)(S)[CH2:3][CH3:4] → C[CH:1]=C=[C:2](C)S.[CH2:3]=[CH2:4] (loss of ethylene): broken C2-C3, C4-H5; formed C1-H5; Ea = 60.9 ± 0.6 kcal/mol; energy change 27.1 ± 0.6 kcal/mol

CC[C:2](C)(C#C[CH3:1])[SH:3] → CC[C:2](C)=C=C=[CH2:1].[SH2:3] (loss of hydrogen sulfide): broken C1-H4, C2-S3; formed S3-H4; Ea = 66.0 ± 0.7 kcal/mol; energy change 27.7 ± 0.6 kcal/mol

CC#C[C:1](C)([SH:2])[CH2:3]C → CC#C[C:1](C)=[S:2].C[CH3:3] (loss of ethane): broken C1-C3, S2-H4; formed C3-H4; Ea = 78.9 ± 0.6 kcal/mol; energy change 17.3 ± 0.6 kcal/mol